Calculated relative energies of isomers, kJ/mol (gas phase, no zero-point energy; best shapes found; ±3 kJ/mol)

COC(C)(C)C1=NNCC1C  0
C=C(C)/C(=N\N)C(C)(C)OC  63
COC(C)(C)C(N=N)=C(C)C  106
C=C(C)[C-]([NH+]=N)C(C)(C)OC  158

FCc1cn[nH]n1  0
FCc1cnn[nH]1  20
FCC1C=NN=N1  120
F/C=C1/C=NNN1  153

N=CC1=C(/C=P\O)CCO1  0
N=CC1=C(/C=P/O)CCO1  0
N=CC1=C(CC=O)CP1O  11
C=C1CCOC1(C=N)P=O  37
N=CC12OCCC1=CP2O  51
N[C@H]1[C@H]2C3=CCO[C@]31P2O  178

CC(C)C(=S)CBr  0
CC(C)=C(S)CBr  2
C=C(SBr)C(C)C  9
CC(C)/C(S)=C\Br  17
C[C@H]1C[C@]1(S)CBr  34

N#Cc1cn[nH]n1  0
N#Cc1cnn[nH]1  20
N#CC1C=NN=N1  144
N=C=C1C=NN=N1  174

CC(C)[C@H]1C=C[C@@H](N)S1  0
CC(C)/C=C/CC(N)=S  1
CC(C)[C@@H]1SC=C[C@@H]1N  8
CC(C)/C=C\C=C(\N)S  56
CC(C)C(=S)C/C=C/N  61
CC(C)[C@H]1C[C@H]2N[C@H]2S1  66
CC(C)C(S)/C=C\C=N  71
CC(C)C(C=S)/C=C/N  82